Computed reactions, easiest found (gas phase, electronic energies; reactants and products apart; closed-shell steps only)

N=CC1(Cl)C=CO1
  N=C/C(Cl)=C\C=O   Ea = 23.1 ± 0.5 kcal/mol   ΔE -24.6 ± 0.5 kcal/mol
  C#N.ClC1=CCO1   Ea = 53.3 ± 0.5 kcal/mol   ΔE 9.0 ± 0.5 kcal/mol
  C#C.N=CC(=O)Cl   Ea = 71.0 ± 0.5 kcal/mol   ΔE 7.8 ± 0.5 kcal/mol

* * *

N[C@H]1O[C@@H]1C=O.O=C1OSS1
  O=C[C@H]1O[C@@H]1N[C@]1(O)OSS1   Ea = 42.9 ± 0.8 kcal/mol   ΔE 5.8 ± 0.8 kcal/mol

* * *

Brc1ccco1
  BrC1[C]OC=C1   Ea = 63.6 ± 0.5 kcal/mol   ΔE 57.4 ± 0.4 kcal/mol
  O=C(Br)C1C=C1   Ea = 75.7 ± 2.1 kcal/mol   ΔE 33.6 ± 0.4 kcal/mol
  C=C=CC(=O)Br   Ea = 79.7 ± 0.4 kcal/mol   ΔE 15.6 ± 0.4 kcal/mol
  O=CC=C=CBr   Ea = 90.2 ± 0.4 kcal/mol   ΔE 27.5 ± 0.4 kcal/mol
  Br/C=C1/C=CO1   Ea = 137.1 ± 0.4 kcal/mol   ΔE 42.5 ± 0.4 kcal/mol

* * *

C=C1OC=C(N)O1
  C=C1O[C]C(N)O1   Ea = 58.6 ± 0.5 kcal/mol   ΔE 39.7 ± 0.6 kcal/mol
  C=C1OCC(=N)O1   Ea = 68.7 ± 0.5 kcal/mol   ΔE -12.6 ± 0.5 kcal/mol
  C[C@]12OC(=N)[C@H]1O2   Ea = 96.3 ± 0.5 kcal/mol   ΔE 17.6 ± 0.5 kcal/mol

* * *

C[Si](C)(C)c1ccc([SiH3])o1
  C[Si](C)(C)C1=[O+]C([SiH2-])C=C1   Ea = 70.2 ± 0.7 kcal/mol   ΔE 41.6 ± 0.7 kcal/mol
  C[Si](C)(C)C1C=CC(=[SiH2])O1   Ea = 77.1 ± 0.7 kcal/mol   ΔE 38.5 ± 0.7 kcal/mol
  C[Si](C)(C)C1=CC=C[SiH2]O1   Ea = 83.0 ± 0.7 kcal/mol   ΔE -23.4 ± 0.7 kcal/mol
  C[Si](C)(C)C=C=CC(=O)[SiH3]   Ea = 86.8 ± 0.7 kcal/mol   ΔE 31.4 ± 0.7 kcal/mol
  C[Si](C)(C)/C(O)=C/C=C=[SiH2]   Ea = 93.6 ± 0.7 kcal/mol   ΔE 49.9 ± 0.7 kcal/mol
  C[Si](C)(C)C1=[O+]C([SiH2-])=CC1   Ea = 103.1 ± 0.7 kcal/mol   ΔE 69.8 ± 2.1 kcal/mol
  C[Si]1(C)CC2([SiH3])C=C[CH-][O+]21   Ea = 131.2 ± 0.7 kcal/mol   ΔE 71.8 ± 0.7 kcal/mol

* * *

CP(C)COC(=O)CF
  CP(C)CO/C(O)=C\F   Ea = 74.7 ± 0.6 kcal/mol   ΔE 29.4 ± 0.6 kcal/mol
  CP(C)CO.O=C=CF   Ea = 79.0 ± 0.6 kcal/mol   ΔE 52.1 ± 0.6 kcal/mol
  CP1COC(O)(CF)C1   Ea = 81.6 ± 0.6 kcal/mol   ΔE 0.0 ± 0.6 kcal/mol
  CP(CO)CC(=O)CF   Ea = 85.5 ± 0.6 kcal/mol   ΔE 7.5 ± 0.6 kcal/mol
  CP(C)COCC(=O)F   Ea = 88.6 ± 0.7 kcal/mol   ΔE 4.7 ± 0.6 kcal/mol
  CP(C)F.O=C1CCO1   Ea = 116.6 ± 0.8 kcal/mol   ΔE -8.4 ± 0.6 kcal/mol

* * *

CCC(=S)C(N)O
  CCC(=S)C=O.N   Ea = 39.8 ± 0.5 kcal/mol   ΔE 12.3 ± 0.5 kcal/mol
  CC[C@]1(S)N[C@H]1O   Ea = 44.3 ± 0.5 kcal/mol   ΔE 17.0 ± 0.5 kcal/mol
  C/C=C(\S)C(N)O   Ea = 53.0 ± 0.5 kcal/mol   ΔE 2.3 ± 0.5 kcal/mol
  CCC(=S)C=N.O   Ea = 60.0 ± 0.5 kcal/mol   ΔE 12.8 ± 0.5 kcal/mol
  CC[C]S.N=CO   Ea = 65.2 ± 0.5 kcal/mol   ΔE 62.6 ± 0.5 kcal/mol

* * *

C[C@H]1C[C@@](C)(SN)CN1
  CC1=CC(C)NC1.NS   Ea = 61.1 ± 2.1 kcal/mol   ΔE 25.6 ± 0.6 kcal/mol
  C=CCC(C)(CN)SN   Ea = 70.5 ± 0.6 kcal/mol   ΔE 14.8 ± 0.6 kcal/mol
  C/C=N\CC(C)(C)SN   Ea = 96.8 ± 2.1 kcal/mol   ΔE 11.1 ± 0.6 kcal/mol
  C=N[C@@H](C)C[C@@H](C)SN   Ea = 108.0 ± 0.6 kcal/mol   ΔE 13.9 ± 0.6 kcal/mol

* * *

CC(=O)OCOC(C)=O.CP(C)C
  CC(=O)OCOC(C)(O)CP(C)C   Ea = 80.2 ± 0.9 kcal/mol   ΔE 0.1 ± 0.9 kcal/mol

* * *

O=NC#CN1CCC1
  [O-][N+]#CC1=NCCC1   Ea = 49.2 ± 0.6 kcal/mol   ΔE -53.0 ± 0.6 kcal/mol
  C=C.[O-][N+]#CC1=NC1   Ea = 61.2 ± 0.7 kcal/mol   ΔE 14.7 ± 0.6 kcal/mol

* * *

OB(O)c1ccco1
  OB1OC12CC=CO2   Ea = 68.6 ± 0.6 kcal/mol   ΔE 50.3 ± 0.6 kcal/mol
  O=BO.c1ccoc1   Ea = 71.1 ± 0.6 kcal/mol   ΔE 32.8 ± 0.6 kcal/mol
  O=CC=C=CB(O)O   Ea = 87.6 ± 0.6 kcal/mol   ΔE 28.5 ± 0.6 kcal/mol
  C=C=CC(=O)B(O)O   Ea = 105.5 ± 0.6 kcal/mol   ΔE 35.1 ± 0.6 kcal/mol
  OB1O[C@H](O)[C@H]2C=C12   Ea = 120.9 ± 0.7 kcal/mol   ΔE 65.5 ± 0.6 kcal/mol

* * *

C1=CCC=C1.CC(=O)OCCO
  O=C(CC1C=CCC1)OCCO   Ea = 55.3 ± 0.5 kcal/mol   ΔE -18.0 ± 0.5 kcal/mol
  CC(O)(OCCO)C1=CC=CC1   Ea = 79.5 ± 0.6 kcal/mol   ΔE 0.8 ± 0.5 kcal/mol